Lowest calculated barriers found (gas phase, electronic energies; products apart; closed-shell steps only; ±0.6 kcal/mol)

**CC/C=C/N(C)CCCl**
* C=CCl.CCC/C=N/C, activation energy 57.8 kcal/mol; reaction energy 17.5 kcal/mol
* C=CCl.CCC/C=N\C, activation energy 62.4 kcal/mol; reaction energy 21.0 kcal/mol
* C=CCl.CC/C=C/NC, activation energy 69.9 kcal/mol; reaction energy 21.0 kcal/mol